Calculated reactions (electronic energies, gas phase; ±0.6 kcal/mol)

C/C=C(C)\N=[CH:1]/[Br:2] → C/C=C(/C)[N+]#[C-:1].[BrH:2] (loss of hydrogen bromide): broken C1-Br2, C1-H3; formed Br2-H3; Ea = 30.5 kcal/mol

CC(=C/[CH3:1])/N=[CH:2]\Br → C/C(C=[CH2:1])=N/[CH2:2]Br ([1,5] hydrogen shift): broken C1-H3; formed C2-H3; Ea = 40.9 kcal/mol

CC(=C/[CH3:1])/[N:2]=C\Br → C[C-](C=[CH2:1])/[NH+:2]=C\Br ([1,4] hydrogen shift): broken C1-H3; formed N2-H3; Ea = 50.5 kcal/mol

CC(/N=[CH:2]\Br)=[CH:1]/C → CC1=N[C@H:2](Br)[C@H:1]1C (ring closure (ring of 4)): formed C1-C2; Ea = 52.7 kcal/mol

C[C:3](/N=C\Br)=[CH:2]/[CH3:1] → C[C:3]1(/N=C\Br)[CH2:1][CH2:2]1 (rearrangement): broken C1-H4; formed C1-C3, C2-H4; Ea = 74.0 kcal/mol

C/[CH:1]=C(\N=C/Br)[CH3:2] → C[CH2:1]C(/N=C\Br)=[CH2:2] ([1,3] hydrogen shift): broken C2-H3; formed C1-H3; Ea = 80.8 kcal/mol

CC1=C[O:1][CH2:2][CH:3](N)[N:4]1S → C/C(C=[O:1])=[N:4]\S.N[CH:3]=[CH2:2] (retro-[4+2] cycloaddition): broken O1-C2, C3-N4; Ea = 52.6 kcal/mol

CC1=[CH:1]OC[CH:2]([NH2:3])[N:4]1S → C/C([CH2:1]OC[CH:2]=[NH:3])=[N:4]\S (rearrangement): broken C2-N4, N3-H5; formed C1-H5; Ea = 53.1 kcal/mol

CC1=COC[CH:1]([NH2:2])[N:3]1S → C/C(=C/OC[CH:1]=[NH:2])[NH:3]S (rearrangement): broken C1-N3, N2-H4; formed N3-H4; Ea = 64.3 kcal/mol

CC1=C[O:1][CH2:2][CH:3]([NH2:4])N1S → C/C(=C/[OH+:1][CH2-:2])N(S)[CH:3]=[NH:4] (rearrangement): broken C2-C3, N4-H5; formed O1-H5; Ea = 94.7 kcal/mol